Isomers by computed energy, kcal/mol (gas phase, electronic energies; best shapes found; machine-learned potential, ±0.6 kcal/mol)

isomer,energy
C[C@]12OC[Si@@](C)(Cl)[C@@]1(O)P2,0
C=C1OC[Si@@](C)(Cl)[C@@]1(O)P,5
CC1=[O+][CH-][Si@@](C)(Cl)[C@@]1(O)P,44

isomer,energy
c1cc(C2CCCO2)ccn1,0
OCC/C=C/c1ccncc1,7
C1=NCC=C2[C@@H]1[C@@H]1CC[C@H]2O1,22
[c-]1cc(C2CCCO2)cc[nH+]1,43

isomer,energy
C=CN(S)C(C)F,0
C/C=[N+](/[S-])C(C)F,4
[CH-]=C[NH+](S)C(C)F,75

isomer,energy
CC#C/C(=C\F)CC,0
CC#CC1(CF)CC1,8
CC#C[C@@H]1[C@H](C)[C@H]1F,10
C=C=C=C(CC)CF,12

isomer,energy
C/C=C\CC(Cl)OC,0
COC(C)/C(C)=C\Cl,1
CO[C@@H](C)[C@H]1C[C@@H]1Cl,11

isomer,energy
C#CC1=C(N=C)CNC(C)=C1,0
C#CC1=CC2(C)CN=C1CN2,52
C#C[C@@H]1[C@@H]2[C@]13CN[C@]2(C)C=N3,54
C#CC1=CC2(C)C=[NH+][C-]1CN2,55

isomer,energy
CCC1CC(C)(C)CCO1,0
CCCCC(C)(C)CC=O,6
CC/C=C\C(C)(C)CCO,19

isomer,energy
CC1(N)P=C1NCN,0
CC(=N)C1(P)NCN1,10
C=C(N)C1(P)NCN1,15
CC1(N)PC12NCN2,17

isomer,energy
C=C(C)/N=C(\O)CC,0
C/C=C(\O)N=C(C)C,7
C=C(C)N/C(O)=C/C,12
C/C=C(\[O-])[NH+]=C(C)C,23

isomer,energy
C=C1C=C(C=N)N1,0
C=C1NC2=CNC12,45
C[C@@]12N[C@@]13C=N[C@H]23,65